Loss of hydrogen fluoride: 5 computed examples (gas phase, electronic energies; products apart; closed-shell steps only; ±2 kJ/mol)

(reaction energy; kJ/mol)
CC(C)(F)[C@H]1C[C@H]1F>>CC(C)(F)C1C=C1.F  143
CC1=NP(F)C(=O)C1>>CC1=CC(=O)P=N1.F  170
O=C1CC1CF>>C=C1CC1=O.F  88
C=CCCC(O)(F)OPC>>C=CCCC(=O)OPC.F  2
CC[C@]1(C)OC[C@@H]1SF>>CCC1(C)OCC1=S.F  -21